Calculated reaction path (gas phase, no zero-point energy; ±0.6 kcal/mol)

C#CO/C(Cl)=C(\C)O → C=C1OC1(Cl)C(C)=O

Start (Å)
C 0.7 1.7 2.6
C 0.6 1.5 1.4
O 0.5 1.3 0.1
C 0.8 0.0 -0.3
Cl 2.5 -0.4 -0.3
C -0.1 -0.8 -0.8
C -1.6 -0.5 -0.9
O 0.2 -2.0 -1.3
H 0.7 1.9 3.6
H -2.1 -1.2 -0.3
H -1.9 -0.6 -1.9
H -1.8 0.5 -0.5
H 1.2 -2.1 -1.3

Saddle point (Å), 57.7 kcal/mol above the start
C 0.6 -0.0 1.9
C 0.7 0.8 0.9
O 0.7 1.7 -0.1
C 1.0 0.5 -0.7
Cl 2.6 0.1 -1.0
C -0.1 -0.5 -0.7
C -1.5 -0.1 -0.9
O 0.2 -1.6 -0.2
H 0.7 0.0 2.9
H -2.1 -0.3 -0.0
H -1.9 -0.8 -1.7
H -1.6 0.9 -1.2
H 0.5 -1.3 0.8

Product (Å), -23.4 kcal/mol from the start
C 0.7 0.3 2.2
C 0.7 0.5 0.9
O 0.6 1.4 -0.1
C 1.0 0.0 -0.5
Cl 2.6 -0.1 -1.1
C -0.1 -0.8 -1.2
C -1.5 -0.3 -1.0
O 0.2 -1.7 -1.9
H 0.4 1.2 2.8
H -1.8 -0.1 0.0
H -2.2 -1.0 -1.5
H -1.6 0.7 -1.5
H 0.9 -0.6 2.6

Changing bonds at start, saddle and product (Å; atoms numbered as listed): O8–H13 0.96, 1.11, 4.69; C1–H13 5.45, 1.65, 1.08; C2–C4 2.27, 1.66, 1.43